Computed reactions, easiest found (gas phase, no zero-point energy; products apart, ions in contact; ±0.6 kcal/mol)

product, barrier, reaction energy (kcal/mol)

# C/C(CF)=C(/[O-])F
F.[O-]C1=C(CF)C1	48.5	34.0
C/C(F)=C(/[O-])CF	86.7	27.9
CC1=CC1([O-])F.F	88.0	36.7


# C=C[C@H](CCC)[C@@H](C)Br
Br.C=C/C(=C/C)CCC	52.9	17.2
C/C=C/CCC.C=CBr	61.7	27.5
CC(Br)C1CCCCC1	104.4	-20.9
C[C@H]1CC[C@@H]([C@@H](C)Br)C1	105.9	-17.4